Calculated reactions, lowest barriers found (electronic energies, gas phase; products apart; closed-shell steps only; from a machine-learned potential)

From C=Cc1ccc(C(C)=O)s1
→ C=C=O.C=Cc1cccs1: activation energy 82.6 ± 0.7 kcal/mol, ΔE +32.4 ± 0.7 kcal/mol

From CC(=O)Cc1ccc(C#N)s1
→ CC(=O)[C@H]1[C@@H]2C=C(C#N)S[C@@H]21: activation energy 67.9 ± 2.1 kcal/mol, ΔE +22.3 ± 0.8 kcal/mol
→ C[C@H]1C=C2SC(C#N)=C[C@H]2O1: activation energy 75.1 ± 0.8 kcal/mol, ΔE +30.1 ± 0.8 kcal/mol
→ N#C[C-]1CC=C2CC(=O)C[S+]21: activation energy 90.7 ± 2.1 kcal/mol, ΔE +57.1 ± 0.8 kcal/mol
→ CC(=O)C=C=C/C=C(\S)C#N: activation energy 94.8 ± 0.8 kcal/mol, ΔE +47.6 ± 0.8 kcal/mol
→ CC(=O)CC(=S)C=C=CC#N: activation energy 109.0 ± 0.8 kcal/mol, ΔE +46.2 ± 0.8 kcal/mol